Loss of ammonia, calculated reaction energy (gas phase, no zero-point energy; products apart; closed-shell steps only; from a machine-learned potential, ±0.5 kcal/mol)

(reaction energy; kcal/mol)
NC1(O)NOCO1 | N.O=C1NOCO1 | 0.6
C=C(CC)C(N)O | C=C(C=O)CC.N | 5.7
CC(N)=O | C=C=O.N | 37.1
CP(C)CC(N)=O | CP(C)C=C=O.N | 33.0